Lowest calculated barriers found (gas phase, electronic energies; relative to separate molecules; products apart, ions in contact; ±3 kJ/mol)

{
  "reactant": "CN.CSC(=O)CP(C)C",
  "reactions_kj_mol": [
    {
      "product": "CNC(=O)CP(C)C.CS",
      "barrier": 128,
      "reaction_energy": -28
    },
    {
      "product": "CP(C)CC(=O)[S-].C[NH2+]C",
      "barrier": 285,
      "reaction_energy": -13,
      "type": "substitution at carbon"
    }
  ]
}